Easiest reactions found, calculated (gas phase, no zero-point energy; relative to separate molecules; products apart, ions in contact; closed-shell steps only; from a machine-learned potential)

reaction, barrier, reaction energy (kcal/mol)
C/[O+]=C/C(F)F >> C[O+]1[C@@H](F)[C@@H]1F  34 ± 1  19 ± 1
C/[O+]=C/C(F)F >> F.F[CH+]C1CO1  61 ± 1  27 ± 1
C/[O+]=C/C(F)F >> C[O+]=C=CF.F  72 ± 1  33 ± 1
C=CO[C@@H](S)[C@H](C)Br >> CC(Br)C=S.CC=O  33 ± 1  5 ± 1
C=CO[C@@H](S)[C@H](C)Br >> C=CO.CC(Br)C=S  40 ± 1  15 ± 1
C=CO[C@@H](S)[C@H](C)Br >> C/C(Br)=C\S.CC=O  49 ± 1  6 ± 1
C=CO[C@@H](S)[C@H](C)Br >> Br.C=COC(S)C=C  58 ± 1  24 ± 1
C=CO[C@@H](S)[C@H](C)Br >> Br.C=CO/C(S)=C/C  59 ± 1  20 ± 1
C=CO[C@@H](S)[C@H](C)Br >> C=CO/C=C(/C)Br.S  66 ± 1  21 ± 1
C=CO[C@@H](S)[C@H](C)Br >> C=COC=S.CCBr  83 ± 1  14 ± 1
C=CC(C)(S)Cl >> C=CC(C)=S.Cl  38 ± 1  9 ± 1
C=CC(C)(S)Cl >> C=CC(=C)S.Cl  41 ± 1  14 ± 1
C=CC(C)(S)Cl >> C[C@@]1(S)C[C@H]1Cl  49 ± 1  5 ± 1
C=CC(C)(S)Cl >> C[C@@H]1S[C@]1(C)Cl  53 ± 1  -7 ± 1
C=CC(C)(S)Cl >> C[C@@H]1S[C@@]1(C)Cl  56 ± 1  -6 ± 1
C=CC(C)(S)Cl >> C[C@@]1(Cl)C[C@H]1S  67 ± 2  4 ± 1
CCC(C)C=C=N >> CC[C@@H]1C[C@@H]1C=N  63 ± 2  0 ± 1
CCC(C)C=C=N >> C#CN.C/C=C/C  66 ± 1  36 ± 1
CCC(C)C=C=N >> C#CN.C=CCC  66 ± 1  39 ± 1
CCC(C)C=C=N >> CCC(C)CC#N  66 ± 1  -28 ± 1
CCC(C)C=C=N >> CC1CCC(=N)C1  78 ± 1  -25 ± 1
CCC(C)C=C=N >> C.CC/C=C\C#N  82 ± 1  -8 ± 1
CCC(C)C=C=N >> C/C=C/C#N.CC  84 ± 1  -5 ± 1
CCC(C)C=C=N >> CCC(C)C#CN  86 ± 1  11 ± 1
CC/N=N\CF.O=C(Cl)C1NN1 >> CCN(/N=C\F)C(O)(Cl)C1NN1  41 ± 1  -20 ± 1
CC/N=N\CF.O=C(Cl)C1NN1 >> C/C=N/N(CF)C(O)(Cl)C1NN1  43 ± 1  -25 ± 1
C#C/N=N\C(N)C=C >> C#CC/C=C/N.N#N  28 ± 1  -69 ± 1
C#C/N=N\C(N)C=C >> N[C@@H]1[C@H]2CC=C=NN12  33 ± 1  -1 ± 1
C#C/N=N\C(N)C=C >> C=C=N/N=C(/N)C=C  39 ± 1  -36 ± 1
C#C/N=N\C(N)C=C >> C=C=N/N=C(\N)C=C  42 ± 1  -39 ± 1
CCN1CC(=O)C2=CC21 >> C/C=[N+]1/CC([O-])=C2CC21  35 ± 1  12 ± 1
CCN1CC(=O)C2=CC21 >> C=NCC.O=C=C1C=C1  51 ± 1  40 ± 1
CCN1CC(=O)C2=CC21 >> CCN1[C@@H]2C=C2[C@@H]2O[C@@H]21  53 ± 1  30 ± 1
CCN1CC(=O)C2=CC21 >> OC1=C2[C@@H]3[C@H]2CCN3C1  72 ± 1  -5 ± 1
CCN1CC(=O)C2=CC21 >> CCN1C=C(O)C2=CC21  75 ± 1  13 ± 1
COCCC(C)ON >> C=CCCOC.NO  71 ± 1  19 ± 1
COCCC(C)ON >> COCCC(C)=O.N  78 ± 1  -37 ± 1